Lowest calculated barriers found (electronic energies, gas phase; reactants and products apart; from a machine-learned potential, ±2 kJ/mol)

From CBC.CC(C)CC#N

| product | barrier (kJ/mol) | reaction energy (kJ/mol) |
|---|---|---|
| CB(C)N=CCC(C)C | 41 | -141 |
| CB(C)/N=C\CC(C)C | 42 | -143 |
| CB(C)C(=N)CC(C)C | 130 | -45 |
| C.CBCC(C)CC#N | 166 | -1 |
| CBCC(=N)CC(C)C | 351 | -17 |
| C[BH-](C)[NH+]=C=CC(C)C | 377 | 50 |


From CBC.N#CCc1ccco1

| product | barrier (kJ/mol) | reaction energy (kJ/mol) |
|---|---|---|
| CBN=C(C)Cc1ccco1 | 116 | -136 |
| CB(C)O/C=C\C=C\CC#N | 206 | -171 |


From CBC.COCC#N

| product | barrier (kJ/mol) | reaction energy (kJ/mol) |
|---|---|---|
| CBN=C(C)COC | 100 | -139 |
| COC(C#N)B(C)C.[H][H] | 128 | 2 |
| C.CBCOCC#N | 171 | -6 |
| C=C=[NH+][BH-](C)C.C=O | 264 | 76 |


From CBC.N#CCC=O

| product | barrier (kJ/mol) | reaction energy (kJ/mol) |
|---|---|---|
| CB(C)N=CCC=O | 43 | -154 |
| CB(C)/N=C\CC=O | 43 | -155 |
| CBOC(C)CC#N | 67 | -219 |
| C.CBC(=O)CC#N | 144 | -8 |
| C.CBC(C#N)C=O | 148 | -18 |
| CB(C)C(O)CC#N | 153 | -102 |


From CBC.CC(C)(C)CC#N

| product | barrier (kJ/mol) | reaction energy (kJ/mol) |
|---|---|---|
| CB(C)N=CCC(C)(C)C | 40 | -138 |
| CB(C)/N=C\CC(C)(C)C | 43 | -138 |
| C=C(C)C.C=C=[NH+][BH-](C)C | 297 | 160 |


From CBC.N#CCC#N

| product | barrier (kJ/mol) | reaction energy (kJ/mol) |
|---|---|---|
| CB(C)/N=C/CC#N | 41 | -171 |
| CB/N=C(/C)CC#N | 103 | -155 |
| CB(C)C(C#N)C#N.[H][H] | 135 | -3 |
| CB/C(CC#N)=N\C | 184 | -7 |